Computed reactions, easiest found (electronic energies, gas phase; products apart; machine-learned potential, ±0.6 kcal/mol)

Reactions of CC[C@@]1(O)CN[C@H]1S
→ CC[C@@]1(O)C[NH2+][C@H]1[S-]: ΔE 13.6 kcal/mol; activation energy 29.1 kcal/mol  ([1,3] hydrogen shift)
→ CCC(O)(C=S)CN: ΔE -9.0 kcal/mol; activation energy 31.7 kcal/mol
→ CC[C@@]1([O-])C[NH2+][C@H]1S: ΔE 38.0 kcal/mol; activation energy 39.3 kcal/mol  ([1,4] hydrogen shift)
→ CCC(O)CNC=S: ΔE -18.2 kcal/mol; activation energy 63.4 kcal/mol
→ CCC1=C(S)NC1.O: ΔE 17.2 kcal/mol; activation energy 75.1 kcal/mol  (loss of water)
→ C/C=C1\CNC1S.O: ΔE 17.2 kcal/mol; activation energy 79.4 kcal/mol  (loss of water)
→ CCC(=O)C(S)NC: ΔE -14.9 kcal/mol; activation energy 81.5 kcal/mol